Easiest reactions found, calculated (gas phase, no zero-point energy; reactants and products apart; closed-shell steps only; from a machine-learned potential)

reactant: BC(=C)O.CCN(N)SS
product: [BH2-]=C(O)C[NH2+]N(CC)SS
reaction energy: 1.09 ± 0.03 eV
barrier: 1.28 ± 0.03 eV

* * *

reactant: CNC1=C=CCNS1
product: [CH2-]/[NH+]=C1\C=CCNS1
reaction energy: -0.29 ± 0.03 eV
barrier: 1.06 ± 0.02 eV

reactant: CNC1=C=CCNS1
product: C/N=C1/C=CCNS1
reaction energy: -1.67 ± 0.02 eV
barrier: 1.13 ± 0.03 eV

reactant: CNC1=C=CCNS1
product: C#CC(=S)NC.C=N
reaction energy: 0.04 ± 0.02 eV
barrier: 1.33 ± 0.03 eV

* * *

reactant: CON(C)/C(C)=N/CCO
product: C=N/C(C)=N/CCO.CO
reaction energy: -0.58 ± 0.03 eV
barrier: 2.98 ± 0.03 eV

reactant: CON(C)/C(C)=N/CCO
product: CO/N=C(\C)N(C)CCO
reaction energy: -0.16 ± 0.03 eV
barrier: 3.14 ± 0.03 eV

reactant: CON(C)/C(C)=N/CCO
product: CN1C/C1=N\CCO.CO
reaction energy: 0.58 ± 0.03 eV
barrier: 3.45 ± 0.09 eV

reactant: CON(C)/C(C)=N/CCO
product: C=NC(=C)N(C)OC.CO
reaction energy: 1.56 ± 0.03 eV
barrier: 3.81 ± 0.03 eV

* * *

reactant: O=C(F)/N=C1/CCC(O)C1
product: O/C(F)=N\C1=CC(O)CC1
reaction energy: 0.66 ± 0.03 eV
barrier: 1.53 ± 0.03 eV

reactant: O=C(F)/N=C1/CCC(O)C1
product: F.O=C=NC1=CC(O)CC1
reaction energy: 0.53 ± 0.03 eV
barrier: 2.09 ± 0.03 eV

reactant: O=C(F)/N=C1/CCC(O)C1
product: C=C(CCC=O)NC(=O)F
reaction energy: 0.06 ± 0.03 eV
barrier: 2.11 ± 0.03 eV

reactant: O=C(F)/N=C1/CCC(O)C1
product: O.O=C(F)/N=C1\C=CCC1
reaction energy: 0.38 ± 0.03 eV
barrier: 2.50 ± 0.03 eV

reactant: O=C(F)/N=C1/CCC(O)C1
product: O/C(F)=N\[C@]12C[C@H](O)[C@H]1C2
reaction energy: 1.93 ± 0.03 eV
barrier: 2.78 ± 0.03 eV

reactant: O=C(F)/N=C1/CCC(O)C1
product: O=C(F)NC1=CCC(O)C1
reaction energy: -0.20 ± 0.03 eV
barrier: 3.13 ± 0.03 eV

reactant: O=C(F)/N=C1/CCC(O)C1
product: O.O=C(F)N=C1CC=CC1
reaction energy: 0.62 ± 0.03 eV
barrier: 3.14 ± 0.03 eV

reactant: O=C(F)/N=C1/CCC(O)C1
product: C=C(C/C=C/O)NC(=O)F
reaction energy: 0.54 ± 0.03 eV
barrier: 3.21 ± 0.03 eV

reactant: O=C(F)/N=C1/CCC(O)C1
product: C/C(CCC=O)=N\C(=O)F
reaction energy: 0.22 ± 0.03 eV
barrier: 3.84 ± 0.03 eV

reactant: O=C(F)/N=C1/CCC(O)C1
product: CC/C(CC=O)=N/C(=O)F
reaction energy: 0.37 ± 0.03 eV
barrier: 3.89 ± 0.03 eV